Isomers by computed energy, kJ/mol (electronic energies, gas phase; best shapes found; ±3 kJ/mol)

isomer,energy
CC(=O)CCCCN=[N+]=[N-],0
CC(=O)CCC/C=N/N=N,44
C=C(O)CCCCN=[N+]=[N-],51
CC(O)(CCCC=[N-])[N+]#N,118

isomer,energy
C=NCOc1ccccc1,0
C=NCC1C=CC=CC1=O,50
C1=C[C@H]2C3=C[C@@H]1CN2CO3,220
C1=CC2C=NCOC(=C2)C1,234

isomer,energy
C=N/C=C/CC,0
CCC=C=NC,29
C/N=C\C1CC1,36
CN[C]C1CC1,155

isomer,energy
C=NC(CF)C(F)(F)F,0
FCC/N=C/C(F)(F)F,4
FC(N1CC1)C(F)(F)F,47
FCCN1C(F)C1(F)F,114

isomer,energy
CCCCP(=O)(O)O,0
OP1(O)(O)CCCC1,136
CC1CCP1(O)(O)O,178
CCCC=P(O)(O)O,188
CCC1CP1(O)(O)O,247

isomer,energy
CO[C@](O)(F)[C@H]1CNC[C@H]1P,0
C=C(P)[C@H](CN)[C@@](O)(F)OC,21
C=C[C@H](CN)[C@@](F)(OC)OP,31

isomer,energy
CCC1=C(/N=N/C)CS1,0
C=C/C=C(CS)\N=N\C,13
CC=C=C(CS)/N=N/C,78
C=NNC(=C=CC)CS,86
CC=C=C(C[S-])/N=[NH+]/C,191

isomer,energy
C#CC(=C)/N=C/CN,0
C#CC(=C)N/C=C/N,16
C#CC1=NC(CN)C1,22

isomer,energy
CN/C=C\C(C)=O,0
C/N=C/C=C(/C)O,17
C/N=C/CC(C)=O,34
C=C(O)C/C=N/C,81
C=N[C@H]1C[C@]1(C)O,129

isomer,energy
C#CC(=C=C=C)SC,0
C#CC1=C(SC)C1=C,41
CSC1=C=CCC#C1,174